Ring opening, calculated barrier and reaction energy (gas phase, no zero-point energy; from a machine-learned potential)

(barrier, reaction energy; kcal/mol)
CC1=C(CN)NC1N>>C/C(=C\N)C(=N)CN  17.5 ± 0.6  -20.6 ± 0.6
CCN1C=C(CN)C1>>C=C(/C=N/CC)CN  29.2 ± 0.6  -22.1 ± 0.6
CC1=CCN1C1=CC1>>C=C/C(C)=N/C1=CC1  29.3 ± 0.6  -16.2 ± 0.6
CSCC1C=CC1=O>>CSC/C=C/C=C=O  29.4 ± 0.6  -4.5 ± 0.6
C/N=C\C1=CNC1(C)CCF>>C/N=C\C(C=N)=C(\C)CCF  30.7 ± 0.8  -11.6 ± 0.8
N=CN1NC=C(F)C(Cl)=C1O>>N=C/N=C(O)\C(Cl)=C(\F)C=N  32.0 ± 0.8  -14.6 ± 0.8
CC1=C(O)CN1CN>>C=C(O)/C(C)=N/CN  32.1 ± 0.6  -18.9 ± 0.6
C[C@]1(F)C(O)=C[C@H]1O>>C/C(F)=C(O)/C=C/O  34.9 ± 0.6  -4.3 ± 0.6
CC1(O)C=CC12CC2>>C/C(O)=C\C=C1CC1  36.4 ± 0.3  -3.7 ± 0.3
CC(=O)C1(C)CCN1N=S>>C/C([O-])=C(\C)CCN=[N+]=S  37.1 ± 2.1  28.8 ± 2.1